Calculated reaction energies (electronic energies, gas phase; products apart; closed-shell steps only; from a machine-learned potential, ±0.7 kcal/mol)

From O=C(CC1CO1)NCCO
→ NCCOC(=O)CC1CO1: ΔE 7 kcal/mol
→ O=C(/C=C\CO)NCCO: ΔE -7 kcal/mol
→ CC(=O)CC(=O)NCCO: ΔE -28 kcal/mol
→ O=CCCC(=O)NCCO: ΔE -20 kcal/mol
→ C=CNC(=O)CC1CO1.O: ΔE 13 kcal/mol  (loss of water)
→ [O-]/C(=C/C1CO1)[NH2+]CCO: ΔE 35 kcal/mol  ([1,3] hydrogen shift)
→ CC1CO1.O=C1NCCO1: ΔE 7 kcal/mol
→ CC1CO1.O=C=NCCO: ΔE 21 kcal/mol
→ C=O.CNC(=O)CC1CO1: ΔE 23 kcal/mol  (loss of formaldehyde)


From NCNC(=O)COc1ccccc1
→ NC/N=C(\O)COc1ccccc1: ΔE 16 kcal/mol
→ COc1ccccc1.NCN=C=O: ΔE 21 kcal/mol


From O=C(COP(=O)(O)O)NCS
→ O=P(O)(O)O/C=C(\O)NCS: ΔE 24 kcal/mol
→ C=NC(=O)COP(=O)(O)O.S: ΔE 30 kcal/mol  (loss of hydrogen sulfide)


From C=CCCC(=O)NCC#CC
→ C=CCC.CC#CCN=C=O: ΔE 19 kcal/mol
→ CC#CC1CCCCC(=O)N1: ΔE -18 kcal/mol


From CNC(=O)CS(C)(=O)=O
→ C/N=C(/O)CS(C)(=O)=O: ΔE 16 kcal/mol  ([1,3] hydrogen shift)
→ CN/C(O)=C\S(C)(=O)=O: ΔE 19 kcal/mol  ([1,3] hydrogen shift)
→ CN/C(O)=C/S(C)(=O)=O: ΔE 13 kcal/mol  ([1,3] hydrogen shift)
→ CNC(=O)C=S(C)(=O)O: ΔE 41 kcal/mol  ([1,3] hydrogen shift)
→ C=S(C)(=O)O.CN=C=O: ΔE 65 kcal/mol
→ C=S(=O)(O)CC(=O)NC: ΔE 47 kcal/mol  ([1,3] hydrogen shift)
→ C=S(C)(=O)OC(=O)NC: ΔE 45 kcal/mol  ([1,3] shift of a group)


From O=C(O)CCNC(=O)Cc1ccco1
→ CCNC(=O)Cc1ccco1.O=C=O: ΔE -5 kcal/mol  (loss of carbon dioxide)
→ Cc1ccco1.O=C=NCCC(=O)O: ΔE 18 kcal/mol